Computed reactant, transition state and product (gas phase, electronic energies; machine-learned potential, ±0.7 kcal/mol)

O=C/C=C\C1CCC1.[CH2-]C#N → CC#N.[O-]/C=C/C=C1CCC1 (hydrogen transfer between molecules)

Reactant (Å):
C -1.816 0.233 0.459
C -2.545 -0.062 -0.631
C -1.985 -0.475 -1.927
O -2.716 -0.748 -2.868
C -0.341 0.206 0.612
C 0.333 1.502 1.139
C 1.259 0.619 2.002
C 0.227 -0.520 1.861
H -2.362 0.531 1.354
H -3.627 -0.005 -0.598
H -0.887 -0.515 -2.028
H 0.175 -0.127 -0.289
H 0.785 2.150 0.391
H -0.363 2.081 1.754
H 2.165 0.354 1.462
H 1.499 0.967 3.006
H 0.614 -1.524 1.701
H -0.501 -0.517 2.677
C 1.611 -0.481 -2.366
C 2.354 -0.910 -1.266
N 2.899 -1.240 -0.274
H 1.344 -1.257 -3.078
H 1.949 0.445 -2.817

Transition state (Å), 8.0 kcal/mol above it:
C -1.735 -0.172 0.211
C -2.440 0.257 -0.886
C -1.874 1.041 -1.946
O -2.479 1.414 -2.953
C -0.366 0.046 0.550
C 0.393 1.382 0.459
C 1.240 0.914 1.665
C 0.183 -0.175 1.969
H -2.268 -0.848 0.879
H -3.474 -0.040 -1.011
H -0.805 1.293 -1.836
H 0.349 -0.683 -0.255
H 0.937 1.577 -0.466
H -0.243 2.242 0.687
H 2.175 0.462 1.335
H 1.447 1.644 2.447
H 0.567 -1.168 2.204
H -0.514 0.138 2.754
C 1.308 -1.324 -1.284
C 2.244 -2.119 -0.573
N 2.979 -2.744 0.088
H 0.658 -1.913 -1.927
H 1.787 -0.517 -1.835

Product (Å), at -15.1 kcal/mol:
C -1.569 -0.196 0.455
C -2.012 0.031 -0.888
C -1.476 0.974 -1.768
O -1.742 1.131 -2.986
C -0.531 0.316 1.157
C 0.556 1.336 0.881
C 1.196 0.950 2.241
C -0.062 0.106 2.588
H -2.149 -0.939 1.004
H -2.795 -0.613 -1.275
H -0.719 1.650 -1.319
H 0.654 -1.082 -0.850
H 1.173 1.180 -0.007
H 0.199 2.371 0.849
H 2.087 0.335 2.119
H 1.425 1.772 2.918
H 0.128 -0.920 2.912
H -0.691 0.588 3.345
C 0.770 -1.303 -1.910
C 1.990 -2.067 -2.150
N 2.954 -2.677 -2.343
H -0.103 -1.864 -2.231
H 0.784 -0.371 -2.469

Bond lengths, start to saddle to product (Å; atoms in order): C5–H12 1.09, 1.30, 2.72; H12–C19 2.55, 1.55, 1.09


O=C/C=C\CF.[C-]#N → C#N.[O-]/C=C\C=C\F (hydrogen transfer between molecules)

Reactant (Å):
C 0.427 -0.164 -0.495
C -0.472 -1.097 -0.142
C -0.775 -1.544 1.219
O -0.389 -1.051 2.263
C 1.266 0.656 0.417
F 2.577 0.682 -0.083
H 0.543 0.083 -1.541
H -1.036 -1.590 -0.922
H -1.429 -2.437 1.259
H 1.304 0.286 1.435
H 0.866 1.671 0.369
C -0.650 2.436 -1.723
N -1.170 1.979 -2.675

Transition state (Å), 12.4 kcal/mol above it:
C 0.713 -0.554 -0.690
C -0.238 -1.493 -0.365
C -0.802 -1.645 0.943
O -0.580 -0.939 1.925
C 1.148 0.548 0.075
F 2.338 1.110 -0.415
H 1.101 -0.572 -1.704
H -0.567 -2.192 -1.122
H -1.493 -2.507 1.047
H 1.176 0.469 1.155
H 0.209 1.514 -0.184
C -0.637 2.629 -0.498
N -1.305 3.541 -0.788

Product (Å), at -13.9 kcal/mol:
C 1.621 -0.497 -1.244
C 0.310 -1.037 -0.957
C -0.579 -0.477 -0.078
O -0.407 0.592 0.617
C 2.171 0.595 -0.703
F 3.437 0.970 -1.085
H 2.232 -1.023 -1.970
H 0.011 -1.941 -1.468
H -1.541 -1.006 0.042
H 1.729 1.247 0.030
H -1.658 0.762 1.445
C -2.644 0.827 2.062
N -3.618 0.899 2.686

Bond lengths, start to saddle to product (Å; atoms in order): C5–H11 1.09, 1.37, 4.39; H11–C12 2.69, 1.43, 1.16